C/N=C/N(C)C with 7 partners: lowest calculated barriers found (gas phase, electronic energies; reactants and products apart; closed-shell steps only; ±0.6 kcal/mol)

barrier and reaction energy in kcal/mol
hydroxylamine → CNC([NH2+][O-])N(C)C   21   9
phosphaethene → C=NC(PC)N(C)C   24   -15
methanol → CNC(OC)N(C)C   37   -8
cyclopentadiene → C=N[C@H]([C@@H]1C=CCC1)N(C)C   38   -8
hydrogen cyanide → C=NC(C=N)N(C)C   44   4
phosphine → C=NC.CN(C)P   65   7
methylenetrimethylphosphorane → CCP(C)(C)(C)N(C)/C=N/C   77   -11